Isomers, calculated energies in kcal/mol (electronic energies, gas phase; best shapes found; machine-learned potential, ±0.7 kcal/mol)

| isomer | energy |
|---|---|
| C#CC1CC=CSC1 | 0 |
| C=C=C[C@@H]1S[C@@H]1C=C | 16 |
| C#C/C=C/SCC=C | 21 |
| C#CC(C=S)CC=C | 23 |

---

| isomer | energy |
|---|---|
| CC(=O)/C=P/CCOC=O | 0 |
| C/C(C=O)=P\CCOC=O | 1 |
| CCC(=O)/P=C/COC=O | 5 |
| C=C/C(O)=P\CCOC=O | 9 |
| C=C/C(O)=P/CCOC=O | 10 |
| CC1C(=O)P1CCOC=O | 14 |
| C/C=C(O)\P=C/COC=O | 15 |

---

| isomer | energy |
|---|---|
| C=CSC(C=C)c1ccc(Cl)cc1 | 0 |
| C=C[C@@H]1S[C@H]2C[C@H]3C=C1[C@@H]2C=C3Cl | 19 |
| C=CS[C@@]1(C=C)[C@@H]2C=C(Cl)C=C[C@@H]21 | 35 |

---

| isomer | energy |
|---|---|
| CCCOC(=O)CCC | 0 |
| CCOC1(C)CCCO1 | 16 |
| C=C(OCC)OCCC | 36 |